[1,2] shift of a group, calculated barrier and reaction energy (gas phase, electronic energies; closed-shell steps only; machine-learned potential)

(barrier, reaction energy; kcal/mol)
CC(=O)C1=CS1>>CC(=O)C1[C]S1  50.0 ± 0.4  12.8 ± 0.4
CC/C(C#N)=N/C#N>>[C-]#[N+]/C(CC)=N\C#N  52.4 ± 0.6  16.8 ± 0.6
CCC/C(CBr)=C(/C)C#N>>[C-]#[N+]/C(C)=C(/CBr)CCC  57.5 ± 0.7  21.6 ± 0.7
CC[C@]12CO[C@H](PC1)S2>>CCC12CO[S+]1[CH-]PC2  62.0 ± 0.7  35.6 ± 0.7
CC1(CN)CCC1=S>>CC1(CN)[C]SCC1  63.4 ± 2.1  23.7 ± 0.6
C=C=C(Br)C(=N)C1CC1>>C=C=C(Br)N[C]C1CC1  90.3 ± 0.6  46.4 ± 0.6